Loss of methanethiol, calculated (gas phase, no zero-point energy; products apart; closed-shell steps only; machine-learned potential, ±0.6 kcal/mol)

reaction energy in kcal/mol
- CSC(N)(O)CCCl → CS.NC(=O)CCCl: -4
- CS[C@]1(N)CNCC[C@@H]1C → CC1CCNCC1=N.CS: +19
- CSC(N)(O)CCCl → CS.N=C(O)CCCl: +8
- CSC1(C)NC=C1C → CC1=CN=C1C.CS: +46
- CCC/C=C(/CC)SC → CC=C=CCCC.CS: +35
- CS[C@]1(N)CNCC[C@@H]1C → C=NCCC(C)[C]N.CS: +72